Loss of methylamine, calculated barrier and reaction energy (gas phase, electronic energies; products apart; closed-shell steps only; machine-learned potential)

barrier, reaction energy in kJ/mol
CC#CC(C)ONC>>CC#CC(C)=O.CN  273 ± 2  -123 ± 2
C=C(C(=O)Br)N(C)NC>>C=NC(=C)C(=O)Br.CN  281 ± 3  -3 ± 3
CN/N=C/C(C)=N>>CC(=N)C#N.CN  251 ± 2  -27 ± 2
C=C/N=C(\C)C(O)NC>>C=C/N=C(\C)C=O.CN  177 ± 3  66 ± 3
CNC1(C)CCOS1>>CC1=CCOS1.CN  276 ± 2  84 ± 2
CNC(C)(F)CCO>>C=C(F)CCO.CN  319 ± 2  117 ± 2
C=C/C(=N/C)C(O)NC>>C=C/C(C=O)=N/C.CN  161 ± 3  60 ± 3
CN[C@H]1NOC[C@@H]1O>>CN.OC1C=NOC1  226 ± 2  35 ± 2
CNC(N)C(=O)OC>>CN.COC(=O)C=N  225 ± 2  74 ± 2
CN[C@H](C)[C@](C)(O)NC>>CN.CN/C(C)=C(/C)O  324 ± 3  77 ± 3
C/C(=C/C(C)C)ON>>C/C=C/C(C)=O.CN  278 ± 9  -112 ± 2
C/C=C(/C=N)SNC>>C=CC(=S)C=N.CN  173 ± 2  51 ± 2